Loss of acetylene: 4 computed examples (gas phase, no zero-point energy; products apart; closed-shell steps only; machine-learned potential, ±3 kJ/mol)

barrier, reaction energy in kJ/mol
- C=CN(S)C(=C)NC → C#C.CN/C(C)=N/S: 279, 95
- C=CCC#CC#CF → C#C.C=C=CC#CF: 307, 178
- C=C=C(F)N(C=C)NC → C#C.C=C/C(F)=N\NC: 288, 39
- C=CC(C)(C=C)/C(F)=C\F → C#C.C/C=C(C)\C(F)=C/F: 286, 137